Calculated reaction energies (gas phase, no zero-point energy; products apart)

C=N[C@@H](O)N1CC[C@@H]1NC
  C=NC=O.CNC1CCN1   reaction energy 61 ± 3 kJ/mol
  C/N=C\O.CNC1=NCC1   reaction energy 18 ± 3 kJ/mol
  C/N=C\O.CNC1CC=N1   reaction energy 65 ± 3 kJ/mol
  C=NC(O)NCC/C=N/C   reaction energy -40 ± 3 kJ/mol
  C=N.CNC1CCN1C=O   reaction energy 14 ± 3 kJ/mol
  C=CNC.C=NC(O)N=C   reaction energy 71 ± 3 kJ/mol  (retro-[2+2] cycloaddition)
  C=NC([O-])[NH+]1CCC1NC   reaction energy 75 ± 3 kJ/mol
  C=C.C=NC(O)/N=C/NC   reaction energy 26 ± 3 kJ/mol  (retro-[2+2] cycloaddition)

* * *

N[C@@H]1O[C@@H]2CC(=CN2)[C@@H]1Cl
  N=C[C@]12C[C@H]1O[C@@H](N)[C@H]2Cl   reaction energy -71 ± 3 kJ/mol  ([1,3] shift of a group)
  Cl/C=C1/[CH-][NH+]=CC1.NC=O   reaction energy -7 ± 3 kJ/mol  (retro-[4+2] cycloaddition)
  N[C@@H]1O[C@@H]2C[C@]3(CN23)[C@@H]1Cl   reaction energy 87 ± 3 kJ/mol

* * *

CC#CN(CO)N(C)S
  CC1[C]N(CO)N(C)S1   reaction energy -39 ± 3 kJ/mol
  C=NS.CC=C=NCO   reaction energy -54 ± 3 kJ/mol
  CC#CNCO.CN=S   reaction energy 49 ± 9 kJ/mol
  CC=C=NCO.CN=S   reaction energy 5 ± 9 kJ/mol
  CC#C[NH+](CO)N(C)[S-]   reaction energy 126 ± 3 kJ/mol  ([1,3] hydrogen shift)
  C=O.CC=C=NN(C)S   reaction energy 32 ± 3 kJ/mol  (loss of formaldehyde)

* * *

C=C(C)SC#CCO
  CC1(C)SC1=C=CO   reaction energy -16 ± 2 kJ/mol
  C#CC.OCC=C=S   reaction energy 94 ± 2 kJ/mol
  C=C=C.OCC=C=S   reaction energy 100 ± 2 kJ/mol
  C=CC.OC=C=C=S   reaction energy 46 ± 2 kJ/mol  (loss of propene)
  C#CSC(=C)C.C=O   reaction energy 87 ± 2 kJ/mol  (loss of formaldehyde)